Calculated barriers for different R in [R]CN(C)C=O ([1,3] shift of a group) (gas phase, no zero-point energy; closed-shell steps only; lowest routes found)

R = hydroxy: CN(C=O)CO → C/N=C/OCO

| R | barrier (kJ/mol) | reaction energy (kJ/mol) |
|---|---|---|
| amino | 229 ± 2 | 55 ± 2 |
| hydroxy | 274 ± 2 | 56 ± 2 |
| silyl | 294 ± 2 | 82 ± 2 |
| mercapto | 298 ± 2 | 73 ± 2 |
| hydroxymethyl | 300 ± 2 | 69 ± 2 |
| formyl | 300 ± 2 | 75 ± 2 |
| methyl | 301 ± 2 | 68 ± 2 |
| carbamoyl | 304 ± 2 | 81 ± 2 |
| acetyl | 305 ± 2 | 77 ± 2 |
| H | 310 ± 2 | 74 ± 1 |
| difluoromethyl | 311 ± 2 | 79 ± 2 |
| trifluoromethoxy | 315 ± 3 | 74 ± 3 |
| chloro | 323 ± 2 | 79 ± 2 |
| fluoro | 323 ± 2 | 77 ± 2 |
| bromo | 327 ± 2 | 82 ± 2 |